Easiest reactions found, calculated (gas phase, no zero-point energy; products apart; closed-shell steps only; ±0.5 kcal/mol)

Start: NC[C@@]12CC[C@@H](O1)[C@@H](N)S2
* N=C[C@H]1CC[C@](S)(CN)O1, energy change 14.8 kcal/mol; barrier 40.3 kcal/mol
* N/C=C1\CC[C@H]([C@@H](N)S)O1, energy change 15.4 kcal/mol; barrier 55.2 kcal/mol
* NC[C@@]12CC[C-](O1)[C@@H]([NH3+])S2, energy change 64.4 kcal/mol; barrier 71.9 kcal/mol  ([1,3] hydrogen shift)
* N/C=C1/CCC(O)(CN)S1, energy change 1.3 kcal/mol; barrier 85.2 kcal/mol

---

Start: CC(C)/N=C(/F)Br
* C=CC.N=C(F)Br, energy change 23.0 kcal/mol; barrier 76.5 kcal/mol  (loss of propene)
* C/C=N/C(C)(F)Br, energy change -1.5 kcal/mol; barrier 99.3 kcal/mol  ([1,3] shift of a group)

---

Start: COC[C@@](C)([SiH2]C)[C@H](C)CN
* C=C(C)C(C)CN.CO[SiH2]C, energy change -14.6 kcal/mol; barrier 44.7 kcal/mol
* C=C(C)C(C)(COC)[SiH2]C.N, energy change 10.4 kcal/mol; barrier 73.5 kcal/mol  (loss of ammonia)
* CC[C@@H](C)[C@@](C)(COC)[SiH2]N, energy change -18.8 kcal/mol; barrier 95.1 kcal/mol
* C=N.CCC(C)(COC)[SiH2]C, energy change 20.3 kcal/mol; barrier 103.4 kcal/mol

---

Start: CCC(Cl)CC[SiH3]
* C/C=C\CC[SiH3].Cl, energy change 21.2 kcal/mol; barrier 55.1 kcal/mol  (loss of hydrogen chloride)
* CC/C=C/C[SiH3].Cl, energy change 19.2 kcal/mol; barrier 55.8 kcal/mol  (loss of hydrogen chloride)
* CC/C=C\C[SiH3].Cl, energy change 19.6 kcal/mol; barrier 58.2 kcal/mol  (loss of hydrogen chloride)
* CCCC(Cl)C[SiH3], energy change 0.7 kcal/mol; barrier 63.3 kcal/mol
* CCCCC[SiH2]Cl, energy change -35.0 kcal/mol; barrier 69.7 kcal/mol
* CC[C@@H](Cl)[C@@H](C)[SiH3], energy change 2.4 kcal/mol; barrier 92.3 kcal/mol
* CCC([SiH3])(Cl)CC, energy change 2.6 kcal/mol; barrier 106.8 kcal/mol